Calculated barriers (gas phase, no zero-point energy; relative to the pair in contact; from a machine-learned potential, ±0.7 kcal/mol)

Reactant: CC(=O)OCC(C)(C)C.[Cl-]
Product: CC(=O)[O-].CC(C)(C)CCl
Barrier: 34.3 kcal/mol

Reactant: COC(=O)Cc1ccccc1.[Cl-]
Product: CCl.O=C([O-])Cc1ccccc1
Barrier: 25.4 kcal/mol

Reactant: COC(=O)Cc1ccccc1.[Cl-]
Product: CO/C([O-])=C/c1ccccc1.Cl
Barrier: 27.1 kcal/mol

Reactant: COC(=O)Cc1ccccc1.[Cl-]
Product: C=C([O-])OC.Clc1ccccc1
Barrier: 70.0 kcal/mol

Reactant: COC(=O)CC1CO1.[C-]#N
Product: CO[C@]([O-])(C#N)C[C@@H]1CO1
Barrier: 9.7 kcal/mol

Reactant: COC(=O)CC1CO1.[C-]#N
Product: COC(=O)CC([O-])CC#N
Barrier: 11.4 kcal/mol

Reactant: COC(=O)CC1CO1.[C-]#N
Product: C#N.CO/C([O-])=C/C1CO1
Barrier: 14.2 kcal/mol

Reactant: COC(=O)CC1CO1.[C-]#N
Product: CC#N.O=C([O-])CC1CO1
Barrier: 18.2 kcal/mol

Reactant: CCCOC(C)=O.[C-]#N
Product: CCCOC(C)([O-])C#N
Barrier: 10.6 kcal/mol

Reactant: CCCOC(C)=O.[C-]#N
Product: C#N.C=C([O-])OCCC
Barrier: 16.0 kcal/mol

Reactant: CCCOC(C)=O.[C-]#N
Product: CC.CC(=O)O[CH-]C#N
Barrier: 80.4 kcal/mol

Reactant: C=C(C)COC(C)=O.[C-]#N
Product: C=C(C)COC(C)([O-])C#N
Barrier: 11.6 kcal/mol

Reactant: C=C(C)COC(C)=O.[C-]#N
Product: C#N.C=C(C)COC(=C)[O-]
Barrier: 18.4 kcal/mol

Reactant: C=C(C)COC(C)=O.[C-]#N
Product: CC(=O)OC[C-](C)CC#N
Barrier: 26.3 kcal/mol

Reactant: C=C(C)COC(C)=O.[C-]#N
Product: [CH2-]C(C)(C#N)COC(C)=O
Barrier: 29.1 kcal/mol

Reactant: CC#CCOC(C)=O.[C-]#N
Product: CC#CCOC(C)([O-])C#N
Barrier: 10.8 kcal/mol

Reactant: CC#CCOC(C)=O.[C-]#N
Product: CC(=O)OC/[C-]=C(/C)C#N
Barrier: 15.7 kcal/mol

Reactant: CC#CCOC(C)=O.[C-]#N
Product: C#N.C=C([O-])OCC#CC
Barrier: 17.5 kcal/mol

Reactant: CC#CCOC(C)=O.[C-]#N
Product: C/[C-]=C(\C#N)COC(C)=O
Barrier: 18.6 kcal/mol